Calculated reactions, lowest barriers found (electronic energies, gas phase; reactants and products apart; from a machine-learned potential)

# C#CC(=O)C=C.CCC(O)C=O

| product | barrier (kJ/mol) | reaction energy (kJ/mol) | kind |
|---|---|---|---|
| C=CC(=O)C(=C)O/C=C(\O)CC | 140 ± 2 | -118 ± 2 | addition |
| C#C/C(O)=C/CCCC(O)C=O | 227 ± 2 | -60 ± 2 | addition |

* * *

# C/C=C/SNC.C1OCN2OC12

| product | barrier (kJ/mol) | reaction energy (kJ/mol) | kind |
|---|---|---|---|
| CNS[C@@H]1[C@@H](C)O[C@H]2COCN21 | 203 ± 9 | -282 ± 4 |  |

* * *

# NCS(=O)(=O)O

| product | barrier (kJ/mol) | reaction energy (kJ/mol) | kind |
|---|---|---|---|
| C=N.O=S(O)O | 153 ± 2 | 113 ± 2 |  |
| C=N.O.O=S=O | 161 ± 2 | 103 ± 2 |  |
| NC=S(=O)(O)O | 298 ± 2 | 225 ± 2 | [1,3] hydrogen shift |
| CN.O=S(=O)=O | 300 ± 2 | 122 ± 2 | loss of methylamine |
| NC=S(=O)=O.O | 310 ± 2 | 163 ± 2 | loss of water |
| O=S1(O)(O)CN1 | 311 ± 2 | 305 ± 2 |  |